Reactions found by calculation (gas phase, no zero-point energy; machine-learned potential)

C[Si@H]1C(=[CH2:4])[C@H:3]1[S:2]N=[CH2:1] → C[SiH]1C([CH2:4][CH2:1]N=[S:2])=[CH:3]1 ([3,3] sigmatropic shift): broken S2–C3; formed C1–C4; barrier 110 ± 2 kJ/mol   energy change 48 ± 9 kJ/mol

C=[N:1][S:2][C@H:3]1[Si@@H](C)[C:4]1=C → C=[N:1][C:4](=C)[SiH](C)[CH:3]=[S:2] (rearrangement): broken N1–S2, C3–C4; formed N1–C4; barrier 188 ± 9 kJ/mol   energy change -99 ± 2 kJ/mol